Calculated reactions and barriers (gas phase, no zero-point energy; closed-shell steps only)

C#C[CH:3]1[CH2:1][O:2]1>>C#C[CH2:3][CH:1]=[O:2]
broken C1–H4, O2–C3; formed C3–H4
ΔE -23.8 ± 0.2 kcal/mol, barrier 50.8 ± 2.0 kcal/mol

C#C[CH:1]1[CH2:2][O:3]1>>C#C[C:1]([CH3:2])=[O:3]
broken C1–H4, C2–O3; formed C2–H4
ΔE -27.9 ± 0.2 kcal/mol, barrier 64.5 ± 2.0 kcal/mol

C([CH:2]1C[O:1]1)#[CH:3]>>C1=[CH:2]C[O:1][CH:3]=1
broken O1–C2; formed O1–C3
ΔE 13.9 ± 0.2 kcal/mol, barrier 65.3 ± 0.2 kcal/mol

CP(C)[CH:3]1[CH2:1][O:2]1>>CP(C)[CH2:3][CH:1]=[O:2]
broken C1–H4, O2–C3; formed C3–H4
ΔE -24.9 ± 0.4 kcal/mol, barrier 55.3 ± 2.0 kcal/mol

CP([CH:1]1C[O:2]1)[CH3:3]>>CP1[CH:1](C[OH:2])[CH2:3]1
broken C1–O2, C3–H4; formed C1–C3, O2–H4
ΔE -10.9 ± 0.4 kcal/mol, barrier 71.1 ± 0.4 kcal/mol

C[P:4]([CH:1]1[O:2][CH2:3]1)[CH3:5]>>C[PH:4][CH2:5][CH2:3][CH:1]=[O:2]
broken C1–P4, O2–C3, C5–H6; formed C3–C5, P4–H6
ΔE -17.4 ± 0.4 kcal/mol, barrier 87.8 ± 0.5 kcal/mol

C[P:3]([CH:1]1C[O:2]1)[CH3:4]>>C/[P:3]=[CH:1]/C[O:2][CH3:4]
broken C1–O2, P3–C4; formed O2–C4
ΔE 3.6 ± 0.4 kcal/mol, barrier 91.1 ± 2.1 kcal/mol